[R]c1ccccc1 with hydrogen bromide (addition): calculated barriers for 9 substituents R (gas phase, electronic energies; relative to separate molecules; lowest routes found; ±3 kJ/mol)

R = oxiranyl: Br.c1ccc(C2CO2)cc1 → Br[C@@H]1C=C([C@H]2CO2)C=CC1

R,barrier / kJ/mol,reaction energy / kJ/mol
4-aminophenyl,154,49
tert-butyl,163,46
isopropyl,164,48
oxiranyl,168,50
carboxymethyl,176,49
chloro,178,52
dihydroxyboryl,180,53
silyl,183,50
formyl,197,51